Lowest calculated barriers found (electronic energies, gas phase; products apart; closed-shell steps only)

# CCCNC(C)(C)C
- C=C(C)C.CCCN: barrier 300 ± 2 kJ/mol, ΔE +77 ± 2 kJ/mol
- C=CC.CC(C)(C)N: barrier 302 ± 2 kJ/mol, ΔE +67 ± 2 kJ/mol  (loss of propene)
- C.C=CNC(C)(C)C: barrier 401 ± 9 kJ/mol, ΔE +65 ± 2 kJ/mol  (loss of methane)
- C=NC(C)(C)C.CC: barrier 441 ± 2 kJ/mol, ΔE +76 ± 2 kJ/mol  (loss of ethane)

# CC(C)C1(O)PC1=O
- CC(C)C(=O)C(O)=P: barrier 14 ± 2 kJ/mol, ΔE -101 ± 2 kJ/mol
- CC(C)C(O)=P.[C-]#[O+]: barrier 167 ± 9 kJ/mol, ΔE -62 ± 2 kJ/mol  (retro-[2+1] cycloaddition)
- CC(C)C(=O)P.[C-]#[O+]: barrier 201 ± 2 kJ/mol, ΔE -84 ± 2 kJ/mol  (loss of carbon monoxide)

# C=C1SC(=O)CC1C(N)=O
- C=C1SC(=O)CC1C(=N)O: barrier 198 ± 3 kJ/mol, ΔE +53 ± 3 kJ/mol  ([1,3] hydrogen shift)
- C=C(S)C1CC(=O)NC1=O: barrier 205 ± 3 kJ/mol, ΔE -3 ± 3 kJ/mol
- CC1=CCC(=O)S1.N=C=O: barrier 210 ± 3 kJ/mol, ΔE +57 ± 3 kJ/mol  (loss of isocyanic acid)
- C=C1S[C@]2(O)C[C@H]1C(=O)N2: barrier 279 ± 3 kJ/mol, ΔE +58 ± 3 kJ/mol